Isomers by computed energy, kJ/mol (gas phase, no zero-point energy; best shapes found; from a machine-learned potential)

isomer,energy
C1C[C@@H]2CCO[C@@H]2C1,0
C1C[C@@H]2CC[C@@H](C2)O1,8 ± 1
OCCC1C=CCC1,52 ± 1
C=C/C=C(\C)CCO,103 ± 1

---

isomer,energy
NC[C@@]1(O)N[C@H]2CC[C@@H]1C2,0
NCC(=O)[C@@H]1CC[C@H](N)C1,15 ± 3
N/C=C(\O)[C@@H]1CC[C@H](N)C1,17 ± 3
NCC(N)(O)C1CC=CC1,29 ± 3

---

isomer,energy
N#CC1C=CCC1,0
N=C1[C@H]2C=CC[C@@H]12,157 ± 2
C1=CC2(C=N2)CC1,169 ± 2

---

isomer,energy
C#CC1OO1,0
C1=COOC=1,4 ± 1
C#C/C=[O+]\[O-],86 ± 1

---

isomer,energy
CC(=S)C(C)(N[SiH3])C(=S)Cl,0
C=C1S[C@@](S)(Cl)[C@@]1(C)N[SiH3],15 ± 3
C=C(S)C(C)(N[SiH3])C(=S)Cl,21 ± 3
C[C@]1(C(=S)Cl)N([SiH3])[C@@]1(C)S,52 ± 3

---

isomer,energy
BrC1C=CCC1,0
BrC1=CCCC1,9 ± 2
BrCC1=CCC1,105 ± 2
C=CC1(Br)CC1,111 ± 2